Calculated reactions (gas phase, electronic energies; relative to separate molecules)

C[C@]1(S)C=NN[C@@H]1O
→ CC(S)(C=O)/C=N\N: activation energy 1.68 ± 0.02 eV
→ CC(S)(C=O)CN=N: activation energy 2.25 ± 0.02 eV
→ Cc1cn[nH]c1O.S: activation energy 2.39 ± 0.09 eV
→ CC1(S)C=NN=C1.O: activation energy 2.43 ± 0.02 eV
→ C[C@@]1(O)C=NN[C@H]1S: activation energy 2.71 ± 0.02 eV
→ CC(=S)/C=N\NCO: activation energy 3.34 ± 0.02 eV
→ C[C@]12C=NN[C@H]1S2.O: activation energy 3.99 ± 0.02 eV

---

C=COC(C)Br.F/C=C1\C=CS1
→ C[C@H](Br)O[C@H]1C[C@@H](F)C2=C[C@@H]1S2: activation energy 1.39 ± 0.04 eV
→ C[C@H](Br)O[C@H]1C[C@@H]2C=C(S2)[C@@H]1F: activation energy 1.53 ± 0.04 eV

---

CO[Si]1(O)C=C1.NC(N)=C=CO
→ CO[Si@]1(O)C[C@@H]1C(N)(N)C#CO: activation energy 1.70 ± 0.04 eV

---

O=C=CCl.S=c1nc[nH]nc1Br
→ O=C1C(Cl)SC2=[N+]1[CH-]NN=C2Br: activation energy 0.74 ± 0.09 eV
→ O=C(CCl)[n+]1ncnc([S-])c1Br: activation energy 0.88 ± 0.04 eV
→ O=C1SC2=N[C@H](NN=C2Br)[C@@H]1Cl: activation energy 1.42 ± 0.10 eV
→ O=C(CCl)c1nc(=S)c(Br)n[nH]1: activation energy 2.07 ± 0.04 eV